Calculated relative energies of isomers, eV (gas phase, electronic energies; best shapes found; ±0.03 eV)

| isomer | energy |
|---|---|
| C/C=C1/PC(C)(C)C(=S)S1 | 0.00 |
| C/C=C1/SP1C(C)(C)C=S | 0.67 |
| C=CC(=S)P1C(S)C1(C)C | 1.30 |
| C=CC(=S)PC(C)(C)C=S | 1.30 |
| C=C/C(S)=P\C(C)(C)C=S | 1.43 |
| CC1(C)PC2=CCC1SS2 | 1.56 |

---

| isomer | energy |
|---|---|
| CCCC(=O)CP | 0.00 |
| CCCC1CPO1 | 0.17 |
| CCC/C(O)=C/P | 0.31 |
| CCC/C(O)=C\P | 0.39 |
| C=C(CCC)OP | 0.40 |
| CCCC1(O)CP1 | 0.55 |